Isomers by computed energy, kJ/mol (gas phase, no zero-point energy; best shapes found; ±2 kJ/mol)

isomer,energy
CCC(O)/C(F)=N\O,0
CCN(O)C(F)C=O,31
CC[C@H](O)[C@@H](F)N=O,68

isomer,energy
COC1=C(Cl)COC1C,0
C/C=C(\OC)C(Cl)C=O,6
C/C=C(OC)/C(Cl)=C\O,9